Calculated reactions, lowest barriers found (gas phase, electronic energies; relative to separate molecules)

reaction, reaction energy, barrier (kcal/mol)
CC(N)(N)SP1OS1.CN(C)/C=C/N >> CN(C)/C=C/[NH2+]SP([O-])SC(C)(N)N  -27 ± 1  23 ± 2
CC(N)(N)SP1OS1.CN(C)/C=C/N >> CN(C)[C@@H](CN)N[C@](C)(N)SP1OS1  -11 ± 1  45 ± 1